Computed reactions, easiest found (electronic energies, gas phase; relative to separate molecules; closed-shell steps only)

**ClC1=N[C@@H]2N[C@H]12**

| product | barrier (kcal/mol) | reaction energy (kcal/mol) |
|---|---|---|
| Clc1c[nH]cn1 | 30.8 ± 0.6 | -69.2 ± 0.4 |
| Cl[C@@]12N=C[C@@H]1N2 | 31.7 ± 0.4 | +6.4 ± 0.4 |
| N=C[CH-][N+]#CCl | 37.9 ± 0.4 | -6.2 ± 0.4 |
| N=CC1N=C1Cl | 41.6 ± 2.1 | -14.1 ± 0.4 |
| ClC1=NCN[C]1 | 55.4 ± 0.4 | -19.8 ± 0.4 |
| N=C1C=NC1Cl | 57.8 ± 2.0 | -26.3 ± 0.4 |
| Cl[C@]12C=N[C@H]1N2 | 58.9 ± 0.5 | +6.2 ± 0.4 |
| N=C1C=C(Cl)N1 | 60.6 ± 2.1 | -26.0 ± 0.4 |
| ClC1=NCN=C1 | 62.4 ± 0.4 | -55.3 ± 0.4 |

**C=C(CN)CS.CCN(C)NO**

| product | barrier (kcal/mol) | reaction energy (kcal/mol) |
|---|---|---|
| CCN(C)NOCC(CN)CS | 62.3 ± 0.8 | -11.1 ± 0.8 |

**B1CC2=NC2O1.O=c1occ(O)o1**

| product | barrier (kcal/mol) | reaction energy (kcal/mol) |
|---|---|---|
| N=C1C=[O+][BH-](C2OC(=O)OC2=O)C1 | -6.5 ± 0.9 | -65.5 ± 0.9 |
| O=C1OC[C@@](O)(B2CC3=N[C@@H]3O2)O1 | 25.7 ± 0.9 | -35.0 ± 0.9 |
| CC1=NC1OBOc1coc(=O)o1 | 32.7 ± 0.9 | -58.9 ± 0.9 |